Lowest calculated barriers found (gas phase, no zero-point energy; reactants and products apart)

Reactions of CN(C)C(O)/C=C/C(=O)Br
  Br.CN(C)/C(O)=C\C=C=O   barrier 50.2 ± 0.7 kcal/mol, reaction energy 26.4 ± 0.7 kcal/mol
  CN(C)[C@H]1O[C@@H]1/C=C(\O)Br   barrier 56.9 ± 0.7 kcal/mol, reaction energy 26.2 ± 0.7 kcal/mol
  C=NC.O=C(Br)C/C=C/O   barrier 57.5 ± 0.7 kcal/mol, reaction energy 18.2 ± 0.7 kcal/mol
  CN(C)C(O)C=C=C(O)Br   barrier 80.1 ± 0.7 kcal/mol, reaction energy 35.8 ± 0.7 kcal/mol


Reactions of CO/N=C(/OC(=S)S)C(C)=N
  CONC(=O)C(C)=N.S=C=S   barrier 12.3 ± 0.8 kcal/mol, reaction energy -26.1 ± 0.8 kcal/mol
  CO/N=C(/O)C(C)=N.S=C=S   barrier 35.5 ± 0.8 kcal/mol, reaction energy -17.9 ± 0.8 kcal/mol
  CN/C(C)=C(\N=O)OC(=S)S   barrier 68.0 ± 0.8 kcal/mol, reaction energy -2.4 ± 0.8 kcal/mol


Reactions of CC(F)(S)CS.O=C1CC(S)O1
  C[C@](F)(S)CSC(=O)C[C@H](O)S   barrier 39.0 ± 0.9 kcal/mol, reaction energy -20.2 ± 0.8 kcal/mol
  C[C@](F)(CS)SC(=O)C[C@@H](O)S   barrier 41.1 ± 0.8 kcal/mol, reaction energy -15.8 ± 0.8 kcal/mol
  C[C@](F)(CS)SC(=O)C[C@H](O)S   barrier 42.7 ± 0.9 kcal/mol, reaction energy -16.4 ± 0.8 kcal/mol
  C[C@](F)(S)CSC(=O)C[C@@H](O)S   barrier 43.7 ± 0.8 kcal/mol, reaction energy -20.6 ± 0.8 kcal/mol


Reactions of C[C@H]1C[Si@@H](C)CC1=S
  C=C1S[Si@H](C)C[C@@H]1C   barrier 36.1 ± 0.6 kcal/mol, reaction energy -14.6 ± 0.6 kcal/mol
  C[C@H]1C[Si@@H](C)C=C1S   barrier 57.6 ± 0.6 kcal/mol, reaction energy 0.7 ± 0.6 kcal/mol
  CC1=C(S)C[SiH](C)C1   barrier 61.3 ± 0.6 kcal/mol, reaction energy -0.5 ± 0.6 kcal/mol
  C=CC[SiH](C)CC=S   barrier 73.6 ± 2.1 kcal/mol, reaction energy 19.0 ± 0.6 kcal/mol